Ring closure (ring of 5): 6 computed examples (gas phase, no zero-point energy)

(barrier, reaction energy; kJ/mol)
CSC1=C(N)CC(Br)(N=N)O1>>C/[S+]=C1\O[C@]2(Br)C[C@@]1(N)N[N-]2  141 ± 3  +116 ± 3
CCC(CN)C(C)=C=O>>CCC1C[NH2+]C([O-])=C1C  10 ± 3  +8 ± 3
C=COC(=C=NC)C=C>>C=C[C-]1[O+]=CC/C1=N/C  120 ± 3  +23 ± 9
C=C=C(N)OC(=C)C=O>>C=C1C/C(=C\[O-])OC1=[NH2+]  100 ± 3  -37 ± 9
C=C=C(P)C(=C=N)CN>>C=C1N[C]C(CN)=C1P  136 ± 3  -29 ± 3
C=NC(=O)C(=C)N(C)O>>C/[N+](O)=C1/CCN=C1[O-]  119 ± 3  +11 ± 3